Calculated relative energies of isomers, kcal/mol (gas phase, no zero-point energy; best shapes found; from a machine-learned potential)

isomer,energy
C=C(F)CC#N,0.0
C=C(C#N)CF,2.6 ± 0.4
N#C/C=C\CF,2.7 ± 0.4
C=CC(F)C#N,8.2 ± 0.4
N#C[C@@H]1C[C@@H]1F,11.8 ± 0.4
N=C1[C@@H]2[C@H](F)[C@H]12,46.4 ± 0.5
FC1CC=C=N1,67.7 ± 2.0
FC1C=C=NC1,71.1 ± 2.0